Computed reactions, easiest found (electronic energies, gas phase; products apart, ions in contact; closed-shell steps only)

Start: CC(=[OH+])OC/C=N\O
- CC(=O)OCC#[NH+].O: barrier 1.50 ± 0.02 eV; ΔE = -1.04 ± 0.02 eV
- C#N.C=[O+]C(C)=O.O: barrier 1.60 ± 0.02 eV; ΔE = -0.42 ± 0.02 eV
- CC(=O)OC/C=[NH+]\O: barrier 2.13 ± 0.02 eV; ΔE = -0.28 ± 0.02 eV
- CC#[O+].OC/C=N\O: barrier 2.31 ± 0.03 eV; ΔE = +0.98 ± 0.02 eV

---

Start: B/C=C/C(C)(BC)NC
- BC=C.CB/C(C)=N\C: barrier 3.91 ± 0.03 eV; ΔE = +0.88 ± 0.03 eV

---

Start: CO/C(C)=N\N(C)OO
- CN=[N+]=C(C)OC.[O-]O: barrier 1.45 ± 0.09 eV; ΔE = +1.37 ± 0.09 eV